[1,3] hydrogen shift: 10 computed examples (gas phase, electronic energies; closed-shell steps only; from a machine-learned potential)

(reaction energy, barrier; kcal/mol)
C/C(C(=O)Cl)=C(/N)O>>C/C(C(=O)Cl)=C(/[NH3+])[O-]  12.7 ± 0.6  42.0 ± 0.6
O=NCC(Br)(Br)N=O>>O=[N+]=CC(Br)(Br)N[O-]  11.9 ± 2.1  47.8 ± 2.1
C=C1CCC(C)=C=C1SC>>C=C1C=C(SC)C(=C)CC1  -39.4 ± 0.7  50.2 ± 0.7
CC(=S)[C@@H]1[C@H](C)[C@@]1(C)N>>C=C(S)[C@@H]1[C@H](C)[C@@]1(C)N  4.0 ± 0.7  59.3 ± 0.7
CC[SiH2]O/C(C)=C(\C)O>>CC[SiH2]OC(C)C(C)=O  -10.7 ± 0.6  59.5 ± 0.6
C=C1CC(C)(C)NCN1>>CC1=NCNC(C)(C)C1  -6.8 ± 0.6  61.0 ± 0.6
O=NCC(Br)(Br)N=O>>O=NC(Br)(Br)/C=N/O  -13.1 ± 0.6  61.7 ± 0.6
C=C1OCON=C1C>>C=C1NOCOC1=C  17.5 ± 0.6  69.4 ± 0.6
NC1=CCCC1C=O>>N=C1CCCC1C=O  -2.3 ± 0.6  74.0 ± 0.6
CSC1(C)NCC(=O)C1=O>>CSC1(C)NC=C(O)C1=O  -4.6 ± 0.7  79.4 ± 0.7